Easiest reactions found, calculated (gas phase, no zero-point energy; reactants and products apart; from a machine-learned potential)

CCOC#CCCCl

| product | reaction energy (eV) | barrier (eV) |
|---|---|---|
| C=C.O=C=CCCCl | -0.45 ± 0.03 | 1.47 ± 0.02 |
| CCC(=C=O)CCCl | -1.58 ± 0.02 | 2.71 ± 0.02 |
| C=C.OC#CCCCl | 0.84 ± 0.02 | 2.73 ± 0.02 |
| CCOC(Cl)=C1CC1 | -0.10 ± 0.02 | 2.81 ± 0.02 |
| C/C=[O+]\[C-]=C\CCCl | 1.63 ± 0.02 | 2.85 ± 0.02 |
| ClCC/C=C1\CCO1 | -0.90 ± 0.02 | 3.40 ± 0.09 |

FCCC#CCl.N/C=C(\O)P

| product | reaction energy (eV) | barrier (eV) |
|---|---|---|
| N=CC(O)(P)/C(Cl)=C/CCF | -1.94 ± 0.03 | 1.32 ± 0.04 |

C[C@H](S)/C(=C\[C@@H](N)O)CO

| product | reaction energy (eV) | barrier (eV) |
|---|---|---|
| CC(S)/C(=C\C=O)CO.N | 0.41 ± 0.03 | 1.89 ± 0.03 |
| CC(S)/C(=C\C=N)CO.O | 0.45 ± 0.03 | 2.34 ± 0.03 |
| C/C(S)=C(\C=C\N)CO.O | 0.40 ± 0.03 | 2.36 ± 0.03 |
| C/C=C(\C=C(\N)O)CO.S | 0.51 ± 0.03 | 2.76 ± 0.03 |

C=C1NCC/C1=C/C

| product | reaction energy (eV) | barrier (eV) |
|---|---|---|
| C=CC1=C(C)NCC1 | -0.19 ± 0.02 | 1.61 ± 0.03 |
| C/C=C1/CCN=C1C | -0.35 ± 0.02 | 2.75 ± 0.02 |
| [CH-]=C1[NH2+]CC/C1=C/C | 2.84 ± 0.02 | 3.30 ± 0.02 |
| C=C1[NH2+]CC=C1[CH-]C | 2.86 ± 0.02 | 3.31 ± 0.02 |
| C=C[C@]12CCN[C@H]1C2 | 0.64 ± 0.02 | 3.65 ± 0.09 |

C/N=C(/C(=N)CO)C(C)=O

| product | reaction energy (eV) | barrier (eV) |
|---|---|---|
| C/N=C1/C(=N)COC1(C)O | -0.13 ± 0.03 | 1.72 ± 0.03 |
| C/N=C(C(C)=O)/C(N)=C\O | -0.20 ± 0.03 | 2.94 ± 0.03 |
| C=C(O)/C(=N\C)C(=N)CO | 0.30 ± 0.03 | 3.04 ± 0.03 |
| C/N=C1/C(CO)=NC1(C)O | 0.60 ± 0.03 | 3.13 ± 0.09 |
| C/N=C(/C=N)C(C)=O.C=O | 1.14 ± 0.03 | 4.59 ± 0.03 |

C=C(C)SC(N)O

| product | reaction energy (eV) | barrier (eV) |
|---|---|---|
| CC(C)=S.NC=O | -0.29 ± 0.02 | 0.98 ± 0.02 |
| CC(C)=S.N=CO | 0.18 ± 0.02 | 1.33 ± 0.02 |
| C=C(C)S.N=CO | 0.37 ± 0.02 | 1.49 ± 0.02 |
| C=C(C)SC=O.N | 0.15 ± 0.02 | 1.84 ± 0.02 |
| C=C(C)SC=N.O | 0.44 ± 0.02 | 2.29 ± 0.02 |